Isomers by computed energy, kJ/mol (gas phase, no zero-point energy; best shapes found; ±2 kJ/mol)

C/C=C1/OC(=N)CN1CC < CC#CN(CC)CC(N)=O < CCN1[C]C(C)N=C(O)C1 < CC#CN(CC)CC(=N)O
0, 52, 93, 102

CSC(=O)/C=C(\N)S < CSC(=O)/C(S)=C\N < CSC(=O)S/C=C\N < CSC(=O)[C@@H]1S[C@@H]1N < CSC(=O)C(S)C=N < CSC(=O)C(=S)CN < CS/C(O)=C1\SC1N
0, 2, 24, 40, 54, 58, 153